Computed activation energies (electronic energies, gas phase; machine-learned potential, ±0.6 kcal/mol)

product, barrier (kcal/mol)

# COC(C)NC(C)=C=O
CO/C(C)=[NH+]\C(C)=C\[O-]	36.0
CO[C@H]1C[C@H]2O[C@@]2(C)N1	51.5